Calculated start, saddle point and product (gas phase, no zero-point energy; from a machine-learned potential, ±2 kJ/mol)

C/C([O-])=C\C(=O)CF → CC(=O)C/C([O-])=C/F ([1,3] hydrogen shift)

Reactant (Å):
C 1.039 2.094 0.347
C 0.372 0.829 -0.193
O -0.010 0.873 -1.382
C 0.229 -0.199 0.754
C -0.470 -1.430 0.568
O -0.550 -2.300 1.453
C -1.147 -1.687 -0.765
F 2.071 2.523 -0.493
H 1.471 1.946 1.336
H 0.303 2.899 0.374
H 0.688 -0.068 1.726
H -1.805 -0.860 -1.027
H -1.695 -2.624 -0.696
H -0.405 -1.730 -1.561

Transition state (Å), 262 kJ/mol above it:
C 1.131 1.704 -0.094
C 1.176 0.301 -0.498
O 1.623 -0.229 -1.511
C 0.619 -0.332 0.755
C -0.608 -1.087 0.759
O -0.958 -1.840 1.677
C -1.584 -0.852 -0.386
F 1.883 2.627 -0.838
H 0.868 1.018 1.146
H 0.097 2.059 -0.068
H 1.369 -0.704 1.450
H -2.365 -0.168 -0.049
H -2.057 -1.800 -0.636
H -1.102 -0.431 -1.266

Product (Å), at +76 kJ/mol:
C 0.912 1.912 -0.223
C 1.080 0.558 -0.249
O 1.614 -0.173 -1.144
C 0.508 -0.164 0.972
C -0.499 -1.225 0.594
O -0.614 -2.262 1.223
C -1.376 -0.927 -0.592
F 1.388 2.710 -1.243
H -0.004 0.533 1.646
H 0.470 2.481 0.579
H 1.304 -0.658 1.530
H -1.808 0.070 -0.496
H -2.150 -1.685 -0.683
H -0.732 -0.905 -1.473

Changing bonds at start, saddle and product (Å; atoms numbered as listed): C1-H9 1.09, 1.44, 2.50; C4-H9 2.55, 1.43, 1.10


C=CC(CN)C(=C)F → C=C(F)/C=C/C.C=N

Reactant (Å):
C 0.203 2.175 -0.943
C -0.116 1.354 0.054
C -0.101 -0.143 -0.059
C 1.076 -0.743 0.746
N 2.399 -0.353 0.292
C -1.392 -0.732 0.412
C -2.237 -1.501 -0.258
F -1.656 -0.423 1.702
H 0.199 3.248 -0.812
H 0.467 1.795 -1.922
H -0.380 1.758 1.025
H 0.021 -0.423 -1.107
H 0.969 -0.456 1.792
H 1.004 -1.829 0.702
H 2.557 -0.670 -0.656
H 2.486 0.654 0.278
H -2.032 -1.745 -1.287
H -3.131 -1.882 0.212

Transition state (Å), 193 kJ/mol above it:
C 0.825 1.973 -0.689
C -0.234 1.344 -0.014
C -0.595 0.038 -0.287
C 1.296 -0.775 0.557
N 2.296 -0.013 0.134
C -1.615 -0.671 0.470
C -2.257 -1.785 0.126
F -1.878 -0.115 1.673
H 1.063 2.996 -0.429
H 0.971 1.729 -1.737
H -0.580 1.771 0.920
H -0.389 -0.370 -1.268
H 0.957 -0.645 1.577
H 1.074 -1.725 0.089
H 2.638 -0.338 -0.767
H 1.802 1.143 -0.134
H -2.059 -2.234 -0.834
H -2.978 -2.236 0.787

Product (Å), at +60 kJ/mol:
C 0.788 2.011 -0.712
C -0.265 1.277 0.047
C -0.926 0.214 -0.426
C 1.939 -1.118 0.861
N 2.983 -0.501 0.478
C -1.920 -0.525 0.327
C -2.608 -1.589 -0.086
F -2.135 -0.057 1.572
H 0.548 3.072 -0.788
H 0.903 1.609 -1.717
H -0.490 1.619 1.049
H -0.728 -0.157 -1.425
H 1.448 -0.799 1.774
H 1.490 -1.958 0.330
H 3.334 -0.906 -0.388
H 1.747 1.927 -0.198
H -2.447 -1.968 -1.081
H -3.325 -2.068 0.559

Bond lengths, start to saddle to product (Å; atoms in order): C3-C4 1.55, 2.22, 3.41; N5-H16 1.01, 1.29, 2.81; C1-H16 3.00, 1.40, 1.09